Lowest calculated barriers found (electronic energies, gas phase; reactants and products apart; from a machine-learned potential)

O=CCC(=O)O.c1cc[nH]c1
* O=CCC(=O)OC1C=CNC1, reaction energy 35 ± 3 kJ/mol, Ea = 141 ± 3 kJ/mol
* O=C(O)C[C@@H](O)[C@H]1C=CN=C1, reaction energy 2 ± 3 kJ/mol, Ea = 164 ± 3 kJ/mol
* O=C(O)CC(O)n1cccc1, reaction energy -66 ± 3 kJ/mol, Ea = 198 ± 3 kJ/mol
* O=C(O)CC(=O)C1C=CCN1, reaction energy -12 ± 3 kJ/mol, Ea = 202 ± 3 kJ/mol

O=C(O)C[SiH3].c1cc[nH]c1
* O=C(C[SiH3])OC1CC=CN1, reaction energy 22 ± 3 kJ/mol, Ea = 134 ± 3 kJ/mol
* O=C(O)C[SiH2]C1C=CCN1, reaction energy -4 ± 3 kJ/mol, Ea = 148 ± 3 kJ/mol
* O[C@@]1(C[SiH3])O[C@@H]2C=C[C@H]1N2, reaction energy 120 ± 3 kJ/mol, Ea = 174 ± 3 kJ/mol
* O/C(=C/[SiH3])OC1CC=CN1, reaction energy 119 ± 3 kJ/mol, Ea = 199 ± 3 kJ/mol
* O.O=C(C[SiH3])n1cccc1, reaction energy 12 ± 3 kJ/mol, Ea = 233 ± 3 kJ/mol

COC(=O)CC(=O)O.c1cc[nH]c1
* COC(=O)CC(=O)OC1C=CNC1, reaction energy 37 ± 4 kJ/mol, Ea = 147 ± 4 kJ/mol

C=CCC(=O)O.c1cc[nH]c1
* C1=CCN=C1.C=CCC(=O)O, reaction energy 62 ± 3 kJ/mol, Ea = 97 ± 3 kJ/mol
* C=CCC(=O)OC1CC=CN1, reaction energy 27 ± 3 kJ/mol, Ea = 145 ± 3 kJ/mol
* C1=CN=CC1.C=CCC(=O)O, reaction energy 70 ± 3 kJ/mol, Ea = 146 ± 3 kJ/mol
* C=C/C=C(/O)OC1CC=CN1, reaction energy 109 ± 3 kJ/mol, Ea = 191 ± 3 kJ/mol
* C=C/C=C(/O)OC1C=CNC1, reaction energy 132 ± 3 kJ/mol, Ea = 196 ± 3 kJ/mol
* CC(CC(=O)O)n1cccc1, reaction energy -94 ± 3 kJ/mol, Ea = 278 ± 4 kJ/mol
* O=C(O)CCCn1cccc1, reaction energy -92 ± 3 kJ/mol, Ea = 295 ± 3 kJ/mol

COCC(=O)O.c1cc[nH]c1
* C1=CN=CC1.COCC(=O)O, reaction energy 70 ± 3 kJ/mol, Ea = 136 ± 3 kJ/mol
* COCC(=O)OC1CC=CN1, reaction energy 23 ± 3 kJ/mol, Ea = 149 ± 3 kJ/mol
* COC[C@@]1(O)O[C@@H]2C=C[C@H]1N2, reaction energy 109 ± 3 kJ/mol, Ea = 152 ± 3 kJ/mol
* COCC(=O)OC1C=CNC1, reaction energy 38 ± 3 kJ/mol, Ea = 152 ± 3 kJ/mol
* COCC(O)(O)n1cccc1, reaction energy -9 ± 3 kJ/mol, Ea = 215 ± 3 kJ/mol
* O=C(O)COCC1C=CCN1, reaction energy 16 ± 3 kJ/mol, Ea = 297 ± 3 kJ/mol
* O=C(O)COCC1C=CNC1, reaction energy 5 ± 3 kJ/mol, Ea = 300 ± 9 kJ/mol
* COCC(O)Oc1cc[nH]c1, reaction energy 60 ± 3 kJ/mol, Ea = 464 ± 3 kJ/mol

NCC(=O)O.[SiH4]
* NCC(O)O[SiH3], reaction energy -97 ± 2 kJ/mol, Ea = 171 ± 2 kJ/mol
* O=C(O)CN[SiH3].[H][H], reaction energy -22 ± 2 kJ/mol, Ea = 190 ± 2 kJ/mol
* NCC=O.O[SiH3], reaction energy -53 ± 2 kJ/mol, Ea = 195 ± 2 kJ/mol
* NCC(=O)O[SiH3].[H][H], reaction energy -58 ± 2 kJ/mol, Ea = 197 ± 2 kJ/mol